Calculated relative energies of isomers, kcal/mol (electronic energies, gas phase; best shapes found; from a machine-learned potential)

isomer,energy
O=C(CBr)N1SC1=O,0.0
O=C(CBr)C12N=S1O2,15.1 ± 2.1
O=C(CBr)C(=O)N=S,16.6 ± 2.1
O=C([NH+]=S)/C([O-])=C/Br,21.0 ± 2.2

isomer,energy
CC1=C[C@@]2(C[C@H]2C)[C@H](O)C1,0.0
C=C1C[C@@H](O)[C@@]2(C1)C[C@H]2C,3.8 ± 0.4
C=C(C)C[C@]1(C=O)C[C@H]1C,6.4 ± 0.4
CC1=C[C@]2(COC1)C[C@H]2C,7.2 ± 0.4

isomer,energy
CCC1(F)CN=C1F,0.0
C=N/C(F)=C(/F)CC,0.8 ± 0.6
C=N/C(F)=C(\F)CC,2.9 ± 0.6

isomer,energy
C[C@]1(CS)CC[C@@H](N)S1,0.0
CCC(C)(CS)SC=N,15.8 ± 0.6
CC(S)(CS)CCC=N,17.0 ± 0.6

isomer,energy
C[C@H]1CC[C@H]2OCC=C12,0.0
C=CC1OCC=C1CC,11.2 ± 0.4
CC[C@]12C=CO[C@H]1[C@H]2C,15.3 ± 0.4
CC[C@]12[C@@H]3CO[C@H]1[C@H]2C3,25.6 ± 0.4
C=C=C/C(=C\CO)CC,31.3 ± 0.4

isomer,energy
C[C@H]1CCP(O)[C@@]1(C)Cl,0.0
CC[C@H](C)[C@](C)(Cl)P=O,17.3 ± 0.6
C[C@@H](CCP=O)[C@H](C)Cl,17.7 ± 0.6
C[C@@H](C/C=P\O)[C@H](C)Cl,18.0 ± 0.6
C[C@@H](C/C=P/O)[C@H](C)Cl,21.1 ± 0.6